Calculated reactions, lowest barriers found (gas phase, electronic energies; products apart, ions in contact; machine-learned potential)

**[O-]CC(Cl)C1CC1**

| product | barrier (kcal/mol) | reaction energy (kcal/mol) |
|---|---|---|
| C1CC1C1CO1.[Cl-] | 6 ± 1 | -18 ± 1 |
| OCC=C1CC1.[Cl-] | 20 ± 1 | -17 ± 1 |
| O=CCC1CC1.[Cl-] | 21 ± 1 | -44 ± 1 |
| OC[C-](Cl)C1CC1 | 35 ± 1 | 16 ± 1 |
| [CH2-][C@@H]1COC[C@H]1Cl | 42 ± 1 | 20 ± 1 |
| [CH2-]C[C@@H]1OC[C@H]1Cl | 47 ± 1 | 40 ± 1 |
| C1=CCOCC1.[Cl-] | 50 ± 1 | -44 ± 1 |
| [CH2-][C@@H]1COC[C@@H]1Cl | 68 ± 2 | 23 ± 1 |

**CCO/C=C/Cl**

| product | barrier (kcal/mol) | reaction energy (kcal/mol) |
|---|---|---|
| C=C.O=CCCl | 50 ± 1 | 11 ± 1 |
| CCC(Cl)C=O | 72 ± 2 | -18 ± 1 |
| C#COCC.Cl | 85 ± 1 | 38 ± 1 |